Substituent effects on [R]CC(N)(O)P(C)C (loss of water), computed (gas phase, no zero-point energy; products apart; closed-shell steps only; lowest routes found; machine-learned potential, ±3 kJ/mol)

R = 2-oxopropyl: CC(=O)CCC(N)(O)P(C)C → CC(=O)CCC(=N)P(C)C.O

| R | barrier (kJ/mol) | reaction energy (kJ/mol) |
|---|---|---|
| H | 209 | 45 |
| isopropenyl | 210 | 50 |
| propargyl | 216 | 48 |
| difluoromethyl | 216 | 45 |
| 2-oxopropyl | 218 | 40 |
| fluoro | 219 | 49 |
| cyano | 224 | 56 |
| chloromethyl | 239 | 46 |